Partners for COCC(C)C: lowest computed barriers found (gas phase, no zero-point energy; reactants and products apart; closed-shell steps only)

| partner | products | barrier (eV) | reaction energy (eV) |
|---|---|---|---|
| methanol | CC(C)CO.COC | 3.28 ± 0.02 | +0.01 ± 0.01 |
| nitrone | CC(C)COCCN(C)O | 2.00 ± 0.03 | -0.95 ± 0.03 |
| methyl vinyl ether | COC(C)COCC(C)C | 2.79 ± 0.09 | -0.99 ± 0.02 |
| ammonia | CC(C)CO.CN | 3.56 ± 0.02 | +0.06 ± 0.02 |
| methylamine | CC(C)CO.CNC | 3.23 ± 0.02 | -0.12 ± 0.02 |